Computed reactions, easiest found (gas phase, electronic energies; ±0.7 kcal/mol)

# C=C/C(B(C)N=C)=C(/C)N

| product | barrier (kcal/mol) | reaction energy (kcal/mol) | kind |
|---|---|---|---|
| C=NB(C)/C(=C/C)C(C)=N | 28.7 | -4.1 | [1,5] hydrogen shift |